Calculated reactions, lowest barriers found (electronic energies, gas phase; reactants and products apart; closed-shell steps only)

reaction, barrier, reaction energy (kcal/mol)
C[C@@H]1O[C@H]1CC#N >> CC(O)/C=C\C#N  58.0 ± 0.5  -10.5 ± 0.5
C[C@@H]1O[C@H]1CC#N >> CC(O)/C=C/C#N  58.2 ± 0.5  -10.5 ± 0.5
C[C@@H]1O[C@H]1CC#N >> CCC(=O)CC#N  61.2 ± 2.1  -23.1 ± 0.5
C[C@@H]1O[C@H]1CC#N >> C=CC(O)CC#N  61.6 ± 0.5  -8.0 ± 0.5
C[C@@H]1O[C@H]1CC#N >> CC(=O)CCC#N  63.1 ± 2.1  -25.9 ± 0.5
C=CN=C=NC1=CC1C >> C[C@@H]1C2=N[C]N=CC[C@@H]21  44.5 ± 0.6  23.8 ± 0.6
C=CN=C=NC1=CC1C >> CC1C=C1C/C=N\C#N  58.9 ± 0.6  -13.1 ± 0.6
C=CN=C=NC1=CC1C >> C=C[C@@H]1/C(=N\C#N)[C@@H]1C  67.9 ± 0.6  -25.3 ± 0.6
C#CC1C[O+]1[B-](F)(F)F >> C#CC(F)COB(F)F  33.4 ± 0.6  -9.3 ± 0.6
C#CC1C[O+]1[B-](F)(F)F >> C#CC(CF)OB(F)F  44.3 ± 0.7  -9.3 ± 0.6
C#CC1C[O+]1[B-](F)(F)F >> C#C[C@@H]1O[C@@H]1B(F)F.F  77.3 ± 0.6  43.9 ± 0.6
C=C(C)C1CO1.CCO >> CCOC(C)(C)C1CO1  49.2 ± 0.4  -18.2 ± 0.4
C=C(C)C1CO1.CCO >> CCOC[C@@H](C)[C@@H]1CO1  58.5 ± 0.4  -15.3 ± 0.4
C[C@@H]1O[C@H]1c1ccc(N)cc1 >> CC(=O)Cc1ccc(N)cc1  53.4 ± 2.1  -23.7 ± 0.8
C[C@@H]1O[C@H]1c1ccc(N)cc1 >> C=CC(O)c1ccc(N)cc1  63.4 ± 0.8  -5.5 ± 0.8
C[C@@H]1O[C@H]1c1ccc(N)cc1 >> CCC(=O)c1ccc(N)cc1  64.8 ± 2.2  -26.7 ± 0.8
C[C@@H]1O[C@H]1c1ccc(N)cc1 >> CC(=O)/C=C1/C=CC(N)=CC1  65.1 ± 0.8  3.0 ± 0.8
C[C@@H]1O[C@H]1c1ccc(N)cc1 >> C[C@@H]1O[C@H]1C1=CCC(=N)C=C1  80.6 ± 0.8  26.9 ± 0.8
C=C(Cl)C(=O)S.N=C=CC(N)S >> N#C[C@@H](C[C@H](Cl)C(=O)S)[C@@H](N)S  20.4 ± 0.8  -48.9 ± 0.8
B.c1coc(C2CO2)c1 >> B[C@@]1([C@H]2CO2)C=CCO1  24.0 ± 0.6  -8.6 ± 0.6
B.c1coc(C2CO2)c1 >> [BH3-]O/C(C)=C1\C=CC=[O+]1  63.4 ± 2.1  -51.7 ± 0.6
CC(C)(F)CC=C=C=O >> C=C(C)F.C=CC=C=O  54.6 ± 0.6  11.8 ± 0.6
CC(C)(F)CC=C=C=O >> CC(C)=CC=C=C=O.F  55.0 ± 0.6  11.2 ± 0.6
CC(C)(F)CC=C=C=O >> C=C(C)CC=C=C=O.F  57.5 ± 0.7  18.0 ± 0.6
CC(C)(F)CC=C=C=O >> C[C@]1(F)C[C@H](C=C=O)C1  83.1 ± 0.6  -8.1 ± 0.6